Isomers by computed energy, kcal/mol (gas phase, electronic energies; best shapes found; machine-learned potential, ±0.7 kcal/mol)

isomer,energy
C/C=C/CC(C/N=C/F)[SiH2]O,0.0
C[C@H]1[SiH2][C@H](C/N=C/F)C[C@H]1O,21.9
C[C@@H](C/N=C/F)[SiH2][C@H](C)C=O,26.3
CC[SiH2]C(CC=O)C/N=C/F,28.1
C[C@@H]([SiH3])[C@H](O)/C=C/C/N=C/F,45.2

isomer,energy
CC1(O)CN=C(F)C1,0.0
CC(=O)C/N=C(\C)F,4.9
C/N=C(/F)CC(C)=O,7.1
C=NC(F)CC(C)=O,10.6
C=C(F)NCC(C)=O,11.5

isomer,energy
BrC[C@H]1C[C@@H]2CC[C@H]1OC2,0.0
CCC1COC=C(CBr)C1,8.7
C=C(CC)CC(C=O)CBr,17.3
C=C(CBr)CO/C=C\CC,34.1

isomer,energy
O=NOC(=O)c1cccnc1O,0.0
O=Nn1cccc(C(=O)O)c1=O,1.6
O=NOc1ncccc1C(=O)O,3.1
O=NC1(C(=O)O)C=CC=NC1=O,21.4